Calculated relative energies of isomers, kcal/mol (gas phase, electronic energies; best shapes found)

COCO[SiH2]c1ccc(N)cc1  0.0
COCO[SiH2]C1=CCC(=N)C=C1  28.0 ± 0.8
COCO[SiH2]C1=CCC(N)=C=C1  71.4 ± 0.9

---

CCC1[SiH2]OCP1NC  0.0
CNP1COCCC[SiH2]1  34.8 ± 0.6
CNP1COCCC1[SiH3]  39.0 ± 0.6
C/N=P/C([SiH3])CCOC  58.5 ± 0.6
CNPCOC/C=C\[SiH3]  66.3 ± 0.6

---

CC#C[SiH](N)P  0.0
N[SiH](P)C1=CC1  26.8 ± 0.4
C=C=[C-][SiH]([NH3+])P  53.3 ± 0.4

---

CCO[SiH2]F  0.0
CC(F)O[SiH3]  46.8 ± 0.3
FCCO[SiH3]  59.4 ± 0.3

---

CO/N=C/c1cccs1  0.0
C/[N+]([O-])=C\c1cccs1  5.4 ± 0.6
CN1OC1c1cccs1  14.7 ± 0.6
CN(O)[C]c1cccs1  30.5 ± 0.6

---

CC1CCO[SiH2]O1  0.0
CC(=O)CCO[SiH3]  37.8 ± 0.5
C/C(O)=C/CO[SiH3]  47.0 ± 0.5
C=C(O)CCO[SiH3]  48.7 ± 0.5
O=C(C[SiH3])CCO  57.6 ± 0.5

---

CCC1=C(S)C(=S)CCS1  0.0
CCC1=C2SSC2CCS1  5.9 ± 0.7
C/C=C1/SCCC(S)=C1S  12.3 ± 0.7
CCC(=S)/C(S)=C1\CCS1  20.4 ± 0.7
CCC12SCCC(S)=C1S2  24.9 ± 0.7

---

COC(=O)C1=N[SiH2]OCC1  0.0
COC(=O)[SiH2]OCCC#N  15.9 ± 0.7
CO/C(O)=[SiH]\OCCC#N  64.3 ± 0.7

---

CC(=O)/C(S)=C1\CNCO1  0.0
CC1=C(S)[C@H]2OCN[C@H]2O1  0.7 ± 0.7
CC(=O)C(=S)C1CNCO1  7.6 ± 0.7
C=NC/C(O)=C(/S)C(C)=O  7.8 ± 0.7
C[C@]1(O)C(=S)[C@]12CNCO2  42.5 ± 0.7

---

NCN1CCN=CC1(O)Cl  0.0
O[C@]1(Cl)[C@H]2NCCN1CN2  3.2 ± 0.7
NC[NH+]1CCN=CC1([O-])Cl  15.1 ± 0.7